Computed reactions, easiest found (gas phase, no zero-point energy; reactants and products apart; closed-shell steps only)

Reactions of CC(=N)C(C)=N.CON1ON1/C=N\N

| product | barrier (kcal/mol) | reaction energy (kcal/mol) |
|---|---|---|
| C.CON1ON1/C=N\NC(=N)C(C)=N | 93.2 ± 1.0 | -5.0 ± 1.0 |

Reactions of O[C@H]1NN[C@H]1Cl.S=C(Cl)C1CS1

| product | barrier (kcal/mol) | reaction energy (kcal/mol) |
|---|---|---|
| OC1C(Cl)N[NH+]1CC([S-])C(=S)Cl | 40.5 ± 0.8 | -4.1 ± 0.8 |

Reactions of CC/C(N)=C(/N)SCN

| product | barrier (kcal/mol) | reaction energy (kcal/mol) |
|---|---|---|
| C=N.CCC(N)C(N)=S | 33.3 ± 0.6 | 10.0 ± 0.6 |
| CCC(N)(CN)C(N)=S | 49.8 ± 2.1 | -17.4 ± 0.6 |
| CCC(=N)C(=N)SCN.[H][H] | 73.0 ± 0.6 | 26.1 ± 0.6 |

Reactions of C=C(S)CNC.N=C1SC1F

| product | barrier (kcal/mol) | reaction energy (kcal/mol) |
|---|---|---|
| CNCC(=S)C[C@]1(N)S[C@@H]1F | 20.8 ± 0.8 | -32.3 ± 0.8 |
| CNCC(=S)CS/C(N)=C/F | 25.5 ± 0.8 | -27.8 ± 0.8 |
| C=C(CNC)SC(=N)C(F)S | 30.1 ± 0.8 | -28.0 ± 0.8 |
| CNC[C@]1(S)C[C@H](F)C(=N)S1 | 31.5 ± 0.8 | -51.1 ± 0.8 |
| CNCC(C)(S)[NH+]=C=C(F)[S-] | 60.2 ± 0.8 | -7.0 ± 0.8 |